Calculated start, saddle point and product (gas phase, electronic energies; ±0.7 kcal/mol)

C[C@]1(O[C@H](O)C=O)CCN1 → CC1(O)CCN1.O=CC=O

Reactant (Å):
C -1.325 -1.319 1.379
C -0.662 -0.524 0.285
O 0.465 0.091 0.930
C 1.364 0.804 0.129
O 2.266 0.004 -0.559
C 2.099 1.686 1.128
O 3.287 1.580 1.300
C -1.532 0.438 -0.556
C -0.917 -0.229 -1.802
N -0.354 -1.280 -0.930
H -2.204 -1.819 0.981
H -0.633 -2.069 1.757
H -1.617 -0.663 2.198
H 0.832 1.425 -0.598
H 3.095 0.034 -0.061
H 1.482 2.387 1.706
H -1.336 1.497 -0.412
H -2.596 0.250 -0.432
H -0.171 0.388 -2.309
H -1.620 -0.611 -2.540
H 0.622 -1.503 -1.059

Transition state (Å), 52 kcal/mol above it:
C -1.000 -1.588 1.313
C -0.534 -0.587 0.287
O 0.656 0.025 0.873
C 1.736 0.773 -0.107
O 2.581 -0.219 -0.111
C 2.027 2.030 0.712
O 3.084 2.250 1.232
C -1.514 0.469 -0.248
C -1.108 0.013 -1.666
N -0.358 -1.105 -1.059
H -1.912 -2.061 0.958
H -0.243 -2.358 1.452
H -1.188 -1.098 2.266
H 1.185 1.022 -1.024
H 1.606 -0.623 0.730
H 1.179 2.739 0.779
H -1.258 1.491 0.019
H -2.549 0.270 0.016
H -0.504 0.739 -2.212
H -1.920 -0.321 -2.308
H 0.586 -1.296 -1.368

Product (Å), at +15 kcal/mol:
C -0.989 -1.469 1.700
C -0.691 -0.575 0.523
O 0.275 0.414 0.895
C 2.041 1.366 -1.048
O 2.402 0.348 -1.575
C 2.570 1.817 0.314
O 3.244 1.105 1.011
C -1.832 0.143 -0.213
C -1.142 -0.308 -1.515
N -0.364 -1.282 -0.720
H -1.755 -2.191 1.433
H -0.092 -2.020 1.988
H -1.325 -0.876 2.550
H 1.311 2.047 -1.516
H 0.997 -0.034 1.347
H 2.282 2.836 0.620
H -1.901 1.209 -0.021
H -2.794 -0.336 -0.055
H -0.539 0.480 -1.971
H -1.769 -0.763 -2.277
H 0.623 -1.345 -0.936

Bond lengths, start to saddle to product (Å; atoms in order): O3-C4 1.40, 1.64, 2.79; O5-H15 0.97, 1.35, 3.26; O3-H15 2.81, 1.16, 0.96